Isomers by computed energy, eV (electronic energies, gas phase; best shapes found)

isomer,energy
O=C1CCC=C(F)O1,0.00
O=C(F)C1CCC1=O,0.18 ± 0.02
O=C[C@@H]1C[C@H]1C(=O)F,0.33 ± 0.02
O=C(F)C1=C(O)CC1,0.37 ± 0.02
O=C1CC/C1=C(/O)F,0.75 ± 0.02
O=C(F)C1CC=C1O,0.76 ± 0.02

isomer,energy
C[C@@H]1CS[C@@H]2CN(C)CC=C12,0.00
C=C[C@@]12[C@H](C)CS[C@@H]1CN2C,0.94 ± 0.03
C=C=C1[C@H](C)CS[C@@H]1CNC,1.24 ± 0.03
C=C/C(=C/CNC)C(C)C=S,1.57 ± 0.03
C#C/C(=C/CNC)C(C)CS,2.12 ± 0.03

isomer,energy
C=C(C[SiH2]C#N)C(O)NC,0.00
C=C(/C=N/C)C[SiH2]C(=N)O,0.17 ± 0.03
C=C1C[SiH2]C(=N)OC1NC,0.39 ± 0.03
C=C(C[SiH3])C(NC)OC#N,1.18 ± 0.03
C=C(C[SiH]=C=N)C(O)NC,2.18 ± 0.03

isomer,energy
C=C1CN=CCC1C,0.00
C=CNCC(=C)C=C,0.93 ± 0.02
C=C1[CH-][NH+]=CCC1C,0.98 ± 0.02
C#CC/N=C\CCC,1.66 ± 0.02

isomer,energy
CC1=NS[C@@](C)(N)[C@H](N)C1=O,0.00
CC1=NSC(C)(N)O/C1=C/N,0.61 ± 0.03
CC(=N)S/N=C(C)\C(O)=C/N,1.01 ± 0.03
CC1=NS[C@@](C)(N)O[C@]12CN2,1.25 ± 0.03
C/C(N=S)=C1/O[C@@](C)(N)[C@@H]1N,1.84 ± 0.09

isomer,energy
CC(C#N)C(C)(C)CCl,0.00
CCC(C)(C)C(Cl)C#N,0.24 ± 0.03
C[C@@H]1C(=N)[C@@H](Cl)C1(C)C,0.84 ± 0.03
C=C(C)C(C)/C(N)=C\Cl,0.95 ± 0.03